Computed reactant, transition state and product (electronic energies, gas phase; machine-learned potential, ±0.016 eV)

CC(=O)OC(=O)CCO → C=C=O.O=C(O)CCO (loss of ketene)

17
reactant, positions in Å
C 0.662 -1.476 -0.132
C -0.164 -0.272 0.218
O 0.098 0.529 1.079
O -1.267 -0.183 -0.557
C -2.092 0.958 -0.366
O -3.170 0.808 0.104
C -1.499 2.215 -0.909
C 1.859 -1.621 0.791
O 2.744 -0.526 0.687
H 0.018 -2.356 -0.094
H 0.991 -1.364 -1.166
H -1.228 2.063 -1.952
H -0.595 2.453 -0.352
H -2.220 3.019 -0.818
H 2.424 -2.506 0.508
H 1.519 -1.752 1.822
H 2.282 0.230 1.060

17
transition state, 1.71 eV above the reactant
C 0.847 -1.411 -0.413
C -0.085 -0.234 -0.321
O 0.371 0.838 0.219
O -1.252 -0.336 -0.770
C -2.472 1.082 -0.154
O -3.304 0.537 0.418
C -1.694 2.181 -0.494
C 1.769 -1.536 0.795
O 2.750 -0.524 0.843
H 0.245 -2.308 -0.544
H 1.457 -1.277 -1.308
H -1.351 2.155 -1.521
H -0.531 1.654 0.057
H -2.143 3.113 -0.168
H 2.304 -2.481 0.734
H 1.173 -1.548 1.713
H 2.276 0.314 0.837

17
product, 0.96 eV relative to the reactant
C 1.007 -1.539 -0.478
C -0.031 -0.450 -0.496
O 0.325 0.627 0.235
O -1.072 -0.503 -1.100
C -2.889 1.578 0.111
O -3.533 0.795 0.664
C -2.119 2.473 -0.480
C 1.889 -1.576 0.762
O 2.826 -0.519 0.806
H 0.478 -2.481 -0.611
H 1.640 -1.393 -1.356
H -1.727 2.230 -1.454
H -0.395 1.282 0.153
H -2.100 3.475 -0.089
H 2.473 -2.493 0.749
H 1.269 -1.587 1.663
H 2.323 0.298 0.846

Changing bonds at start, saddle and product (Å; atoms numbered as listed): O4–C5 1.42, 1.97, 3.02; C7–H13 1.09, 1.39, 2.19; O3–H13 2.50, 1.23, 0.98